[1,3] hydrogen shift, calculated barrier (gas phase, no zero-point energy; closed-shell steps only; machine-learned potential, ±0.6 kcal/mol)

barrier in kcal/mol
CCC(=O)C(=O)C(N)S>>CCC(=O)C(=O)C([NH3+])[S-]  27.9
C=C/C(C)=C(/O)NC>>C=C/C(C)=C(/[O-])[NH2+]C  34.0
CCCN/C(=C\O)PN>>CCC[NH2+]/C(=C\O)[P-]N  54.9
C/C=C(\C)NC(N)S>>CC/C(C)=N/C(N)S  65.2
CSC(=O)[C@@H](Cl)[C@@]1(F)CO1>>CS/C(O)=C(\Cl)C1(F)CO1  66.8
[BH3-]OC(=[NH2+])CC(=O)O>>[BH3-]OC(=[NH2+])C=C(O)O  68.5